Isomers by computed energy, kJ/mol (gas phase, electronic energies; best shapes found; from a machine-learned potential, ±1.5 kJ/mol)

CC(=O)OC1COC1=O < CC(=O)OC(=C=O)CO < C=C(O)OC1COC1=O < C=C1O[C@H]2CO[C@@]2(O)O1 < CC(=O)OC1=C(O)OC1
0, 93, 112, 132, 150